Calculated reactions, lowest barriers found (electronic energies, gas phase; products apart)

CNSC(=N)N
- C=N.NC(N)=S: energy change 2 ± 1 kcal/mol, barrier 51 ± 1 kcal/mol
- CNSC#N.N: energy change 15 ± 1 kcal/mol, barrier 68 ± 1 kcal/mol
CN=C=CC(C)(N)S
- CN=C=CC(C)([NH3+])[S-]: energy change 21 ± 1 kcal/mol, barrier 32 ± 1 kcal/mol
- C[N+]#CCC(C)(N)[S-]: energy change 29 ± 1 kcal/mol, barrier 43 ± 1 kcal/mol
- C/N=C/[C@@H]1S[C@@]1(C)N: energy change -13 ± 1 kcal/mol, barrier 46 ± 2 kcal/mol